Computed barriers and reaction energies (gas phase, no zero-point energy; relative to separate molecules; machine-learned potential, ±4 kJ/mol)

reactant: C[B:2]1C(C=O)[CH2:3]1.O[C@@]1([CH3:1])O[C@@H]1Br
product: C[B:2]([C@@H](C=O)[CH3:3])[CH2:1][C@]1(O)O[C@@H]1Br
bonds: broken C1–H4, B2–C3; formed C1–B2, H4–C3
barrier: 87 kJ/mol
reaction energy: -155 kJ/mol

reactant: C[B:2]1[CH2:3][CH:4]1C=O.C[C@@]1(O)[C@@H](Br)[O:1]1
product: CC1(O)C(Br)[O+:1]1[BH-:2](C)[C:4](C=O)=[CH2:3]
bonds: broken B2–C3, C4–H5; formed O1–B2, B2–H5
barrier: 137 kJ/mol
reaction energy: -112 kJ/mol